Computed reactions and barriers (gas phase, no zero-point energy; relative to separate molecules; ±3 kJ/mol)

CC(=[NH:1])[SH:2].c1n[cH:4][cH:3][nH]1>>CC([NH:1][CH:3]1NC=N[CH2:4]1)=[S:2]
broken S2–H5; formed N1–C3, H5–C4
barrier 142 kJ/mol, ΔE = -53 kJ/mol

CC(=[NH:1])[SH:2].c1n[cH:4][cH:3][nH]1>>CC([NH:1][CH:4]1N=CN[CH2:3]1)=[S:2]
broken S2–H5; formed N1–C4, H5–C3
barrier 143 kJ/mol, ΔE = -51 kJ/mol

C[C:1](S)=[NH:2].c1n[cH:4][nH][cH:3]1>>C[C@@:1]1(S)[NH:2][C@@H:3]2C=N[C@H:4]1N2
formed C1–C4, N2–C3
barrier 145 kJ/mol, ΔE = 47 kJ/mol

C[C:1](S)=[NH:2].c1n[cH:4][nH][cH:3]1>>C[C@:1]1(S)[NH:2][C@@H:4]2N=C[C@H:3]1N2
formed C1–C3, N2–C4
barrier 154 kJ/mol, ΔE = 39 kJ/mol

SC([CH3:1])=[NH:2].c1n[cH:4][cH:3][nH]1>>SC(=[CH2:1])[NH:2][CH:3]1NC=N[CH2:4]1
broken C1–H5; formed N2–C3, H5–C4
barrier 212 kJ/mol, ΔE = 29 kJ/mol

C[C:1]([SiH3])=[NH:2].c1n[cH:3]c[nH:4]1>>C[C@@:1]([SiH3])([NH2:2])[C@H:3]1C=[N:4]C=N1
broken N4–H5; formed C1–C3, N2–H5
barrier 91 kJ/mol, ΔE = -12 kJ/mol

[SiH3]C([CH3:1])=[NH:2].c1c[n:3][cH:4][nH]1>>[SiH3]C(=[CH2:1])[NH:2][CH:4]1NC=C[NH:3]1
broken C1–H5; formed N2–C4, H5–N3
barrier 159 kJ/mol, ΔE = 51 kJ/mol

CC(=N)[SiH3:1].c1n[cH:3][nH][cH:2]1>>CC(=N)[SiH2:1][CH:2]1C=N[CH2:3]N1
broken Si1–H4; formed Si1–C2, H4–C3
barrier 171 kJ/mol, ΔE = -3 kJ/mol

[SiH3]C([CH3:1])=[NH:2].c1n[cH:4][cH:3][nH]1>>[SiH3]C(=[CH2:1])[NH:2][CH:4]1N=CN[CH2:3]1
broken C1–H5; formed N2–C4, H5–C3
barrier 209 kJ/mol, ΔE = 3 kJ/mol

CC(=N)[C:1]#[C:2]C.CC(C=[CH2:4])=[CH2:3]>>CC(=N)[C:1]1=[C:2](C)[CH2:4]C=C(C)[CH2:3]1
formed C1–C3, C2–C4
barrier 104 kJ/mol, ΔE = -235 kJ/mol

C=C[C:4](C)=[CH2:3].CC(=N)[C:1]#C[CH3:2]>>C=C[C:4](C)([C:1](=C=[CH2:2])C(C)=N)[CH3:3]
broken C2–H5; formed C1–C4, H5–C3
barrier 174 kJ/mol, ΔE = -74 kJ/mol

C=[CH:4]C(C)=[CH2:3].CC(=N)[C:1]#[C:2]C>>C=[C:4]=C(C)[CH2:3]/[C:1](C(C)=N)=[CH:2]/C
broken C4–H5; formed C1–C3, C2–H5
barrier 183 kJ/mol, ΔE = -78 kJ/mol

C=[CH:4]C(C)=[CH2:3].CC#C[C:1](C)=[NH:2]>>C=[C:4]=C(C)[CH2:3][C:1](C)(C#CC)[NH2:2]
broken C4–H5; formed C1–C3, N2–H5
barrier 196 kJ/mol, ΔE = -2 kJ/mol

CC(C=[CH2:4])=[CH2:3].C[C:2]#[C:1]CC=N>>CC1=C[CH2:4][C:1](CC=N)=[C:2](C)[CH2:3]1
formed C1–C4, C2–C3
barrier 119 kJ/mol, ΔE = -237 kJ/mol

C=CC(=[CH2:3])[CH3:4].CC#CC[CH:1]=[NH:2]>>C=CC([CH2:3][CH:1](CC#CC)[NH2:2])=[CH2:4]
broken C4–H5; formed C1–C3, N2–H5
barrier 142 kJ/mol, ΔE = -79 kJ/mol

C=[CH:4]C(C)=[CH2:3].CC#CC[CH:1]=[NH:2]>>C=[C:4]=C(C)[CH2:3][CH:1](CC#CC)[NH2:2]
broken C4–H5; formed C1–C3, N2–H5
barrier 182 kJ/mol, ΔE = -24 kJ/mol

CC(C=[CH2:4])=[CH2:3].c1coc(C[CH:1]=[NH:2])c1>>CC1=C[CH2:4][CH:1](Cc2ccco2)[NH:2][CH2:3]1
formed C1–C4, N2–C3
barrier 127 kJ/mol, ΔE = -140 kJ/mol

CC(C=[CH2:4])=[CH2:3].C[C:1](CO)=[NH:2]>>CC1=C[CH2:4][NH:2][C:1](C)(CO)[CH2:3]1
formed C1–C3, N2–C4
barrier 110 kJ/mol, ΔE = -122 kJ/mol

CC(C=[CH2:4])=[CH2:3].C[C:1](CO)=[NH:2]>>CC1=C[CH2:4][C:1](C)(CO)[NH:2][CH2:3]1
formed C1–C4, N2–C3
barrier 116 kJ/mol, ΔE = -121 kJ/mol

C=C[C:4](C)=[CH2:3].OCC([CH3:1])=[NH:2]>>C=C[C:4](C)([NH:2]C(CO)=[CH2:1])[CH3:3]
broken C1–H5; formed N2–C4, H5–C3
barrier 171 kJ/mol, ΔE = -28 kJ/mol

CC(=N)C[OH:1].CC(C=[CH2:3])=[CH2:2]>>CC(=N)C[O:1][CH2:2]/C(C)=C\[CH3:3]
broken O1–H4; formed O1–C2, H4–C3
barrier 309 kJ/mol, ΔE = -40 kJ/mol

C=C[C:3](C)=[CH2:2].CC(=N)[CH2:1]O>>C=C[C:3](C)([CH:1](O)C(C)=N)[CH3:2]
broken C1–H4; formed C1–C3, H4–C2
barrier 329 kJ/mol, ΔE = -89 kJ/mol